Calculated reactions (gas phase, no zero-point energy)

reaction, barrier (kJ/mol)
CCN(C)C#CS >> CC[N+](C)=C=C[S-]  166 ± 2
CCN(C)C#CS >> C=C.CN=C=CS  211 ± 2
CCN(C)C#CS >> CN1[C]C(S)CC1  217 ± 2
CCN(C)C#CS >> C/C=[N+](C)/[C-]=C/S  226 ± 2
C[C@H]1[C@@H]2NC=C[C@H]1N2 >> CC(C=N)/C=C\C=N  159 ± 9
C[C@H]1[C@@H]2NC=C[C@H]1N2 >> C[C@H]1C=NC=C[C@H]1N  244 ± 2
C[C@H]1[C@@H]2NC=C[C@H]1N2 >> C[C@@H]1[C@H]2[C-]=CN[C@@H]1[NH2+]2  385 ± 3